Easiest reactions found, calculated (gas phase, no zero-point energy; reactants and products apart; closed-shell steps only; ±0.7 kcal/mol)

reaction, barrier, reaction energy (kcal/mol)
BNC(=O)O.N=C=CCCO>>BNC(=O)OC(=N)CCCO  16.9  -26.9
BNC(=O)O.N=C=CCCO>>BNC(O)(O)NC#CCCO  50.0  +15.9
BNC(=O)O.N=C=CCCO>>C=C/C=[NH+]/[BH2-]NC(=O)O.C=O  52.2  -13.0
BNC(=O)O.N=C=CCCO>>B/N=C(\O)OC(C=N)CCO  60.1  +5.0
C=C(C)[C@@H](C)[C@@H](C)CF>>C=CCF.CC=C(C)C  59.6  +24.8
C=C(C)[C@@H](C)[C@@H](C)CF>>C/C=C/F.CC=C(C)C  61.0  +22.3
C=C(C)[C@@H](C)[C@@H](C)CF>>C=C(C)C(C)C(=C)C.F  63.0  +10.3
C=C(C)[C@@H](C)[C@@H](C)CF>>C/C=C\F.CC=C(C)C  63.2  +21.6
C=C(C)[C@@H](C)[C@@H](C)CF>>C[C@@H](CF)[C@@H]1CC1(C)C  82.3  +5.0
C=C(C)[C@@H](C)[C@@H](C)CF>>C=CC.C=CC(C)CF  115.6  +26.2